Lowest calculated barriers found (electronic energies, gas phase; reactants and products apart; closed-shell steps only; machine-learned potential)

From OC1CCOC1=S
→ O=C1CCOC1S: activation energy 205 ± 2 kJ/mol; reaction energy 19 ± 2 kJ/mol
→ S[C@@]12OCC[C@@H]1O2: activation energy 214 ± 2 kJ/mol; reaction energy 106 ± 2 kJ/mol
→ O=CCCO[C]S: activation energy 252 ± 2 kJ/mol; reaction energy 223 ± 2 kJ/mol
→ O=C1SCCC1O: activation energy 279 ± 9 kJ/mol; reaction energy -62 ± 2 kJ/mol  ([1,3] shift of a group)
→ OCCC1OC1=S: activation energy 293 ± 2 kJ/mol; reaction energy 131 ± 2 kJ/mol
→ O.S=C1C=CCO1: activation energy 305 ± 2 kJ/mol; reaction energy 40 ± 2 kJ/mol  (loss of water)
→ O=CCC(O)C=S: activation energy 345 ± 2 kJ/mol; reaction energy 58 ± 2 kJ/mol
→ CCOC(=S)C=O: activation energy 399 ± 2 kJ/mol; reaction energy 43 ± 2 kJ/mol


From CN(C)C(O)(CF)C(=O)F
→ CN(C)C(=O)CF.F.[C-]#[O+]: activation energy 140 ± 3 kJ/mol; reaction energy 9 ± 3 kJ/mol
→ CNC.O=C(F)C(=O)CF: activation energy 155 ± 3 kJ/mol; reaction energy 81 ± 3 kJ/mol  (loss of dimethylamine)
→ CN(C)[C@@]1(CF)O[C@]1(O)F: activation energy 245 ± 3 kJ/mol; reaction energy 94 ± 3 kJ/mol
→ CN(C)/C(=C\F)C(=O)F.O: activation energy 258 ± 3 kJ/mol; reaction energy 53 ± 3 kJ/mol  (loss of water)
→ CN(C)/C(=C/F)C(=O)F.O: activation energy 270 ± 3 kJ/mol; reaction energy 65 ± 3 kJ/mol  (loss of water)
→ CN1CC(=O)C1(O)CF.F: activation energy 320 ± 3 kJ/mol; reaction energy 100 ± 3 kJ/mol  (loss of hydrogen fluoride)


From C=C(O)C(=C)B(C=O)N(C)O
→ CN(O)B(C=O)C1=C(O)CC1: activation energy 196 ± 3 kJ/mol; reaction energy 1 ± 3 kJ/mol  (ring closure (ring of 4))


From BrC#CC1=COC1
→ C=C(C#CBr)C=O: activation energy 117 ± 2 kJ/mol; reaction energy -102 ± 2 kJ/mol  (ring opening)
→ C#CC#CBr.C=O: activation energy 334 ± 2 kJ/mol; reaction energy 82 ± 2 kJ/mol  (retro-[2+2] cycloaddition)


From C=COC(C)(CC)CP
→ CC/C(C)=C/P.CC=O: activation energy 182 ± 3 kJ/mol; reaction energy 22 ± 3 kJ/mol  (loss of acetaldehyde)
→ C/C=C(\C)CP.CC=O: activation energy 189 ± 3 kJ/mol; reaction energy 21 ± 3 kJ/mol  (loss of acetaldehyde)
→ CC/C(C)=C\P.CC=O: activation energy 192 ± 3 kJ/mol; reaction energy 21 ± 3 kJ/mol  (loss of acetaldehyde)
→ CC[C@@]1(C)CP[C@H](C)O1: activation energy 208 ± 3 kJ/mol; reaction energy -101 ± 3 kJ/mol
→ C=C(CC)CP.CC=O: activation energy 211 ± 3 kJ/mol; reaction energy 29 ± 3 kJ/mol  (loss of acetaldehyde)
→ CCC1(C)CPCCO1: activation energy 242 ± 3 kJ/mol; reaction energy -88 ± 3 kJ/mol
→ C=C(CC)CP.C=CO: activation energy 254 ± 3 kJ/mol; reaction energy 67 ± 3 kJ/mol
→ C=CO.CC/C(C)=C\P: activation energy 255 ± 3 kJ/mol; reaction energy 60 ± 3 kJ/mol
→ C=C(C)CC.C=COP: activation energy 258 ± 3 kJ/mol; reaction energy 46 ± 3 kJ/mol
→ C=C(C)CC.O=CCP: activation energy 293 ± 3 kJ/mol; reaction energy 22 ± 3 kJ/mol
→ C[C@@H]1CC[C@@](C)(CP)O1: activation energy 368 ± 3 kJ/mol; reaction energy -87 ± 3 kJ/mol


From C=CC(O)(C=C)C(C)(C)O
→ C=C/C(O)=C/C.CC(C)=O: activation energy 170 ± 2 kJ/mol; reaction energy 15 ± 2 kJ/mol  (loss of acetone)
→ C=C[C@@]1(O)[C@H](C)OC1(C)C: activation energy 296 ± 2 kJ/mol; reaction energy 18 ± 2 kJ/mol
→ C=CC(O)C=C.CC(C)=O: activation energy 365 ± 2 kJ/mol; reaction energy 59 ± 2 kJ/mol  (loss of acetone)
→ C=C.C=CC(=O)C(C)(C)O: activation energy 366 ± 2 kJ/mol; reaction energy 44 ± 2 kJ/mol  (loss of ethylene)


From CCCOC#CC(C)CC
→ C=C.CC=C=COCCC: activation energy 245 ± 2 kJ/mol; reaction energy 80 ± 2 kJ/mol  (loss of ethylene)
→ CCCO/C=C1/CC1CC: activation energy 348 ± 9 kJ/mol; reaction energy -18 ± 2 kJ/mol
→ C#COCCC.C=CCC: activation energy 448 ± 2 kJ/mol; reaction energy 116 ± 2 kJ/mol


From COC1C=NCC(=S)C1
→ CO.S=C1C=NC=CC1: activation energy 198 ± 3 kJ/mol; reaction energy 42 ± 3 kJ/mol  (loss of methanol)
→ COC1C=NC=C(S)C1: activation energy 230 ± 3 kJ/mol; reaction energy -6 ± 3 kJ/mol  ([1,3] hydrogen shift)


From CNC(C)(C=O)NC=N
→ C/N=C(/C)C=O.N=CN: activation energy 149 ± 3 kJ/mol; reaction energy 90 ± 3 kJ/mol
→ CN[C@@]1(C)N=CN[C@H]1O: activation energy 182 ± 3 kJ/mol; reaction energy -31 ± 3 kJ/mol
→ CNC(C)(C=O)/N=C/N: activation energy 215 ± 3 kJ/mol; reaction energy 15 ± 3 kJ/mol  ([1,3] hydrogen shift)
→ C/C(=C/O)NC=N.C=N: activation energy 254 ± 3 kJ/mol; reaction energy 104 ± 3 kJ/mol
→ C[C]NC.N=CN.[C-]#[O+]: activation energy 266 ± 3 kJ/mol; reaction energy 221 ± 3 kJ/mol
→ C/N=C(/C)NC=N.[C-]#[O+].[H][H]: activation energy 313 ± 3 kJ/mol; reaction energy 133 ± 3 kJ/mol


From C1P[C@@H]2N[C@H]12.COON=S
→ COO.S=NP1C[C@H]2N[C@H]21: activation energy 146 ± 3 kJ/mol; reaction energy -125 ± 9 kJ/mol


From CN[C@@]1(O)N[C@]1(C)S
→ CNC(=O)C(C)=N.S: activation energy 95 ± 3 kJ/mol; reaction energy -98 ± 2 kJ/mol  (loss of hydrogen sulfide)
→ CNC(=O)C(C)(N)S: activation energy 112 ± 2 kJ/mol; reaction energy -150 ± 2 kJ/mol
→ CNC(N)(O)C(C)=S: activation energy 116 ± 2 kJ/mol; reaction energy -65 ± 2 kJ/mol


From CO[C@@H]1CS[C@]12CB2C
→ C=C1B(C)SCC1OC: activation energy 70 ± 3 kJ/mol; reaction energy -251 ± 3 kJ/mol
→ CBCC1=C(OC)CS1: activation energy 104 ± 3 kJ/mol; reaction energy -53 ± 3 kJ/mol
→ C=C1SCC(OC)B1C: activation energy 146 ± 3 kJ/mol; reaction energy -151 ± 3 kJ/mol
→ CO[C@@H]1C[C@]12CB(C)S2: activation energy 200 ± 9 kJ/mol; reaction energy -142 ± 3 kJ/mol
→ C=S.CO/C=C1\CB1C: activation energy 232 ± 9 kJ/mol; reaction energy 119 ± 3 kJ/mol  (retro-[2+2] cycloaddition)